Isomers by computed energy, kcal/mol (gas phase, no zero-point energy; best shapes found)

CC/C=C1/CCN=C1C  0.0
CC12CCC=C1CCN2  0.3 ± 0.7
C=NC1(C)CCC=C1C  7.6 ± 0.7
C=NC1(C)CCCC1=C  10.2 ± 0.7
C/C1=N/CC/C=C/CC1  23.6 ± 0.7
CC12CCC=C1[CH-]C[NH2+]2  54.1 ± 0.7

CC/C=C/C(C)CC  0.0
C=C(CC)C(C)CC  0.0
CC[C@@H]1C[C@]1(C)CC  6.0 ± 0.3

CC(=O)NC(=N)CCC#N  0.0
CC(=O)N/C(N)=C/CC#N  7.0 ± 0.7
C=C(O)NC(=N)CCC#N  24.7 ± 0.7
CC(=O)NC(=N)CC=C=N  27.4 ± 0.7

CC(C)(C)CC(=N)CF  0.0
CC(C)(C)C/C(N)=C\F  5.3 ± 0.6
CC(C)(C)/C=C(/N)CF  6.5 ± 0.6

N=C1C[C@@H]2CC[C@H]1C2  0.0
C1CN=C(C2CC2)C1  18.9 ± 0.6
C=CCC(=N)C1CC1  34.5 ± 0.6
C1CNC(=C2CC2)C1  38.1 ± 0.6
CC1CC(C2CC2)=N1  39.6 ± 0.6

N=C(CCC(=O)O)c1ccc(F)cc1  0.0
OC1(O)CCC(c2ccc(F)cc2)=N1  3.5 ± 1.0
N=C1CCC(=O)O[C@@H]2C=C(F)C=C[C@@H]12  35.4 ± 1.0
N=C1CC=C(O)O[C@@H]2C=C(F)C=C[C@@H]12  55.5 ± 1.0

N[Si](N)(Br)C/C=C(/F)C=O  0.0
C=C(/C(F)=C\O)[Si](N)(N)Br  5.1 ± 0.7
N[Si](N)(Br)C1COC=C1F  6.6 ± 0.7
N[Si](N)(Br)[C@@H]1C=[O+][CH-][C@@H]1F  43.1 ± 0.7

CC(=O)NC(C)S  0.0
C/C(O)=N\C(C)S  12.2 ± 0.5
C[C@@H]1N[C@@](C)(O)S1  21.0 ± 0.5
C=C(O)NC(C)S  26.0 ± 0.5

C/N=C/N=C(/O)OC  0.0
CO/[N+](C)=C\C(=N)[O-]  61.3 ± 0.6
CON(C)C1N=C1O  69.1 ± 0.6

CC(=C=CCl)CN=N  0.0
CC1(C#CCl)CN1N  21.5 ± 0.6
CC1(C#CCl)[CH-]N1[NH3+]  83.2 ± 0.6